Calculated reactions (gas phase, electronic energies; relative to the pair in contact; products in contact; from a machine-learned potential, ±0.5 kcal/mol)

CC(=O)[O-:2].N#C[NH2:1]>>CC(=O)[OH:2].N#C[NH-:1]
broken N1-H3; formed H3-O2
reaction energy -0.6 kcal/mol, barrier 1.2 kcal/mol

N#C[NH2:1].O=[C:3]([O-])[CH3:2]>>N#C[NH:1][C:3](=O)[O-].[CH4:2]
broken N1-H4, C2-C3; formed N1-C3, H4-C2
reaction energy -2.4 kcal/mol, barrier 68.9 kcal/mol

CC(=O)[O-:3].N#[C:1][NH2:2]>>CC(=O)[O:3][NH2:2].N#[C-:1]
broken C1-N2; formed N2-O3
reaction energy 55.9 kcal/mol, barrier 70.7 kcal/mol


C(#[N:1])[SH:2].C[C:3]#[O+:4]>>C/[C:3](=[N:1]/C#[S+:2])[OH:4]
broken S2-H5; formed N1-C3, H5-O4
reaction energy -13.1 kcal/mol, barrier 27.6 kcal/mol

C[C:2]#[O+:3].N#C[SH:1]>>C/[C:2](=[S+:1]\C#N)[OH:3]
broken S1-H4; formed S1-C2, H4-O3
reaction energy 10.8 kcal/mol, barrier 58.0 kcal/mol

C(#[N:1])[SH:2].C[C:3]#[O+]>>C[C:3](=O)[NH:1]C#[S+:2]
broken S2-H4; formed N1-H4, N1-C3
reaction energy -8.3 kcal/mol, barrier 61.7 kcal/mol

S[C:1]#[N:2].[CH3:3][C:4]#[O+:5]>>[SH+]=[CH:1]/[N:2]=[C:4]1\[CH2:3][O:5]1
broken C3-H6; formed C1-H6, N2-C4, C3-O5
reaction energy 33.0 kcal/mol, barrier 68.7 kcal/mol

SC#[N:1].[CH3:2][C:3]#[O+:4]>>[SH+]=C=[N:1][C:3](=[CH2:2])[OH:4]
broken C2-H5; formed N1-C3, O4-H5
reaction energy 14.5 kcal/mol, barrier 83.3 kcal/mol


CSC#[N:1].C[C:2]#[O+]>>C[S+]=C=[N:1][C:2](C)=O
formed N1-C2
reaction energy -0.3 kcal/mol, barrier 1.0 kcal/mol

C[C:5]#[O+:6].[C:1](#[N:2])[S:3][CH3:4]>>C[c:5]1[n:2][c:1]([CH3:4])[s+:3][o:6]1
broken S3-C4; formed C1-C4, N2-C5, S3-O6
reaction energy -17.1 kcal/mol, barrier 52.5 kcal/mol